Calculated reactions, lowest barriers found (electronic energies, gas phase; products apart, ions in contact; closed-shell steps only; from a machine-learned potential)

Reactions of C[C@@]1(N)OCC[C@@H]2CC=C21
- C=CC1=CCCOC1(C)N: ΔE = -0.52 ± 0.03 eV; barrier 1.36 ± 0.03 eV  (ring opening)
- CC(=N)C1=CCC1CCO: ΔE = 0.08 ± 0.03 eV; barrier 2.10 ± 0.03 eV
- C/C(N)=C1/CCC1CC=O: ΔE = -0.10 ± 0.03 eV; barrier 2.19 ± 0.03 eV
- CC1=C2C=CC2CCO1.N: ΔE = 0.86 ± 0.03 eV; barrier 3.57 ± 0.03 eV  (loss of ammonia)

Reactions of C=C1CC(Br)C(C)(C)O1
- Br.C=C1C=CC(C)(C)O1: ΔE = 0.69 ± 0.03 eV; barrier 2.33 ± 0.03 eV  (loss of hydrogen bromide)
- C=C(C)C(Br)CC(C)=O: ΔE = 0.06 ± 0.03 eV; barrier 2.37 ± 0.03 eV
- C=C(O)CC(Br)C(=C)C: ΔE = 0.58 ± 0.03 eV; barrier 2.86 ± 0.03 eV
- C=C1OC(C)(C)CC1Br: ΔE = 0.04 ± 0.03 eV; barrier 2.98 ± 0.03 eV
- C=C(O)CC(Br)=C(C)C: ΔE = 0.56 ± 0.03 eV; barrier 3.36 ± 0.09 eV

Reactions of C=NCC(C)(CC)CCF
- C/C=C(/C)CCF.C=NC: ΔE = 0.97 ± 0.03 eV; barrier 2.40 ± 0.03 eV
- C=NC.CC/C(C)=C/CF: ΔE = 1.03 ± 0.03 eV; barrier 2.46 ± 0.03 eV
- C=C(CC)CCF.C=NC: ΔE = 1.05 ± 0.03 eV; barrier 2.50 ± 0.03 eV
- C=CC(C)(CC)CN=C.F: ΔE = 0.54 ± 0.03 eV; barrier 2.74 ± 0.03 eV  (loss of hydrogen fluoride)

Reactions of C=C(S)C(=O)/C(C=O)=N/N
- C=C(S)C(=O)/C(=C/O)N=N: ΔE = 0.39 ± 0.03 eV; barrier 0.56 ± 0.03 eV  ([1,5] hydrogen shift)
- N/N=C1/C(=O)C(=S)CC1O: ΔE = -0.03 ± 0.03 eV; barrier 1.98 ± 0.03 eV
- C=C1SN(N)C(C=O)C1=O: ΔE = 0.61 ± 0.03 eV; barrier 2.36 ± 0.09 eV
- CC(=S)C(=O)/C(C=O)=N/N: ΔE = -0.07 ± 0.03 eV; barrier 2.55 ± 0.03 eV  ([1,3] hydrogen shift)

Reactions of CN1SN1Cl
- CN=S=NCl: ΔE = -0.65 ± 0.02 eV; barrier 0.90 ± 0.02 eV  (ring opening)
- C/N=[N+](\[S-])Cl: ΔE = -0.67 ± 0.02 eV; barrier 1.35 ± 0.09 eV  (ring opening)
- CN1N=S1Cl: ΔE = -0.10 ± 0.02 eV; barrier 1.57 ± 0.09 eV  ([1,2] shift of a group)
- C[N+]1=NS1.[Cl-]: ΔE = 0.73 ± 0.02 eV; barrier 1.68 ± 0.09 eV  (dissociation)

Reactions of CN1CC[C@@](C)(F)[C@@]1(C)O
- CNCCC(C)(F)C(C)=O: ΔE = 0.31 ± 0.03 eV; barrier 1.69 ± 0.03 eV
- C=C1N(C)CCC1(C)F.O: ΔE = 0.63 ± 0.03 eV; barrier 2.29 ± 0.03 eV  (loss of water)
- CC1=CCN(C)C1(C)O.F: ΔE = 0.76 ± 0.03 eV; barrier 2.43 ± 0.03 eV  (loss of hydrogen fluoride)
- C=C(O)C(C)(F)CCNC: ΔE = 0.92 ± 0.03 eV; barrier 2.87 ± 0.03 eV
- C=C1CCN(C)C1(C)O.F: ΔE = 0.78 ± 0.03 eV; barrier 2.90 ± 0.03 eV  (loss of hydrogen fluoride)

Reactions of CC/C=C(/OC)[C@@]1(C)N[C@H]1N
- CCC/C(OC)=C(/C)NC=N: ΔE = -0.71 ± 0.03 eV; barrier 1.60 ± 0.03 eV
- CCC/C(OC)=C(\C)NC=N: ΔE = -0.76 ± 0.03 eV; barrier 2.24 ± 0.03 eV
- CCC(N)/C(OC)=C(/C)C=N: ΔE = -0.45 ± 0.03 eV; barrier 2.88 ± 0.03 eV
- C.C/C=C\C(OC)=C1/NC1N: ΔE = 1.29 ± 0.03 eV; barrier 4.29 ± 0.03 eV  (loss of methane)

Reactions of CC1(C)OPC(C)(NN)[SiH2]1
- CC(=N)POC(C)(C)[SiH2]N: ΔE = -1.40 ± 0.03 eV; barrier 1.52 ± 0.03 eV
- C=C(C)[SiH2]C(C)(NN)PO: ΔE = 0.31 ± 0.03 eV; barrier 2.42 ± 0.03 eV
- CC(=N)P1OC(C)(C)[SiH2]1.N: ΔE = -0.38 ± 0.03 eV; barrier 2.68 ± 0.03 eV  (loss of ammonia)
- C.CC1(C)OP=C(NN)[SiH2]1: ΔE = 0.29 ± 0.03 eV; barrier 3.82 ± 0.03 eV  (loss of methane)
- C=C(NN)[SiH2]C(C)(C)OP: ΔE = 0.90 ± 0.03 eV; barrier 3.96 ± 0.03 eV
- C.CC1(C)OP/C(=N/N)[SiH2]1: ΔE = 0.34 ± 0.03 eV; barrier 4.33 ± 0.03 eV  (loss of methane)